Substituent effects on [R]CC(O)=[OH+] ([1,3] hydrogen shift), computed (electronic energies, gas phase; closed-shell steps only; lowest routes found; machine-learned potential)

R = chloro: OC(=[OH+])CCl → O=C([OH2+])CCl

| R | barrier (kJ/mol) | reaction energy (kJ/mol) |
|---|---|---|
| cyanomethyl | 203 ± 2 | 76 ± 2 |
| propargyl | 210 ± 1 | 83 ± 1 |
| difluoromethyl | 214 ± 2 | 84 ± 2 |
| trifluoromethyl | 216 ± 2 | 86 ± 2 |
| 2-furyl | 216 ± 2 | 83 ± 2 |
| cyano | 223 ± 2 | 89 ± 2 |
| chloro | 225 ± 1 | 94 ± 1 |
| mercapto | 227 ± 1 | 97 ± 2 |
| fluoro | 228 ± 2 | 92 ± 1 |
| propynyl | 228 ± 1 | 94 ± 1 |
| methylthio | 230 ± 2 | 97 ± 2 |
| hydroxy | 230 ± 1 | 92 ± 1 |
| phenoxy | 231 ± 2 | 90 ± 2 |
| methoxy | 231 ± 1 | 90 ± 1 |